Computed barriers and reaction energies (gas phase, electronic energies; products apart; closed-shell steps only; machine-learned potential)

C[C:1](O)(O)[CH:2]1[NH:3][O:4]1>>C[C:1](O)(O)[NH:3][CH:2]=[O:4]
broken C1-C2, N3-O4; formed C1-N3
barrier 37 ± 2 kcal/mol   energy change -66 ± 1 kcal/mol

C[C:1](O)([OH:2])[CH:3]1[NH:4][O:5]1>>C[C:1](O)=[O:2].[CH:3]([NH2:4])=[O:5]
broken C1-C3, O2-H6, N4-O5; formed N4-H6
barrier 37 ± 2 kcal/mol   energy change -67 ± 1 kcal/mol

CC(O)(O)[CH:1]1[NH:2][O:3]1>>CC(O)(O)[C:1]([NH2:2])=[O:3]
broken C1-H4, N2-O3; formed N2-H4
barrier 41 ± 2 kcal/mol   energy change -70 ± 1 kcal/mol

C[C:1](C1NO1)([OH:2])[OH:3]>>C[C:1](C1NO1)=[O:2].[OH2:3]
broken C1-O3, O2-H4; formed O3-H4
barrier 44 ± 1 kcal/mol   energy change 11 ± 1 kcal/mol

CC(O)(O)[CH:1]1N[O:2]1>>CC(O)(O)/[CH:1]=[NH+]/[O-:2]
broken C1-O2
barrier 47 ± 1 kcal/mol   energy change -5 ± 1 kcal/mol

O[C:2](C1NO1)([CH3:1])[OH:3]>>O[C:2](C1NO1)=[CH2:1].[OH2:3]
broken C1-H4, C2-O3; formed O3-H4
barrier 73 ± 1 kcal/mol   energy change 19 ± 1 kcal/mol


C[C@H:1]1[O:2][C@@H:3](C(=O)O)[C@@H:4]1C>>C/[CH:1]=[CH:4]/C.O=C(O)[CH:3]=[O:2]
broken C1-O2, C3-C4
barrier 63 ± 1 kcal/mol   energy change 13 ± 1 kcal/mol

C[C@H:1]1[O:2][C@@H:3](C(=O)O)[C@@H:4]1C>>C/[CH:4]=[CH:3]/C(=O)O.C[CH:1]=[O:2]
broken C1-C4, O2-C3
barrier 66 ± 1 kcal/mol   energy change 3 ± 1 kcal/mol

C[C@H]1O[C@@H:1](C(O)=[O:2])[C@@H:3]1[CH3:4]>>CC(O[CH:1]=C(O)[OH:2])[CH:3]=[CH2:4]
broken C1-C3, C4-H5; formed O2-H5
barrier 70 ± 1 kcal/mol   energy change 33 ± 1 kcal/mol

C[C@@H]1[C@@H](C)O[C@H:1]1[C:2](=O)[OH:3]>>C[C@@H]1[C@@H](C)O[CH2:1]1.O=[C:2]=[O:3]
broken C1-C2, O3-H4; formed C1-H4
barrier 78 ± 1 kcal/mol   energy change -4 ± 1 kcal/mol

C[C@@H]1[C@@H](C)[C@H:2]([C:3](=O)[OH:4])[O:1]1>>C[C@@H]1[C@@H](C)[C@H:2]([OH:4])[C:3](=O)[O:1]1
broken O1-C2, C3-O4; formed O1-C3, C2-O4
barrier 89 ± 1 kcal/mol   energy change -19 ± 1 kcal/mol


C/N=C/[C:1](=C=[O:2])[CH2:3][OH:4]>>C/N=C/[C:1]#C[OH:2].[CH2:3]=[O:4]
broken C1-C3, O4-H5; formed O2-H5
barrier 61 ± 1 kcal/mol   energy change 57 ± 1 kcal/mol

C/N=C/[C:1](C[OH:3])=[C:2]=O>>C/N=C/[CH:1]1C[O:3][C:2]1=O
broken O3-H4; formed C1-H4, C2-O3
barrier 72 ± 1 kcal/mol   energy change -9 ± 1 kcal/mol

O=[C:2]=C(/C=N/[CH3:1])CO>>O=[CH:2]/C(=C\N=[CH2:1])CO
broken C1-H3; formed C2-H3
barrier 77 ± 1 kcal/mol   energy change 4 ± 1 kcal/mol

C/N=C/C(C[OH:3])=[C:1]=[O:2]>>C/N=C/C1=[C:1]([OH:2])[O:3]C1
broken O3-H4; formed C1-O3, O2-H4
barrier 78 ± 1 kcal/mol   energy change 14 ± 1 kcal/mol


CPON(C)[CH2:1][CH2:2][F:3]>>CPON(C)[CH:1]=[CH2:2].[FH:3]
broken C1-H4, C2-F3; formed F3-H4
barrier 66 ± 1 kcal/mol   energy change 11 ± 1 kcal/mol


C[CH2:1][N:2](C(N)C#N)[O:3]C>>C/[CH:1]=[N:2]/C(N)C#N.C[OH:3]
broken C1-H4, N2-O3; formed O3-H4
barrier 58 ± 1 kcal/mol   energy change -17 ± 1 kcal/mol

CC[N:1]([O:2]C)[CH:3](N)C#N>>CC/[N:1]=[C:3](/N)C#N.C[OH:2]
broken N1-O2, C3-H4; formed O2-H4
barrier 58 ± 1 kcal/mol   energy change -27 ± 1 kcal/mol

CO[N:2]([CH2:1]C)[CH:3](N)C#[N:4]>>CO/[N:2]=[CH:1]/C.N[CH:3]=C=[NH:4]
broken C1-H5, N2-C3; formed N4-H5
barrier 63 ± 1 kcal/mol   energy change 37 ± 1 kcal/mol

CC[N:1]([O:2]C)[CH:3](C#N)[NH2:4]>>CC[N:1]([CH:3](C#N)[O:2]C)[NH2:4]
broken N1-O2, C3-N4; formed N1-N4, O2-C3
barrier 82 ± 1 kcal/mol   energy change -9 ± 1 kcal/mol


N=C[N:1]1C=C[C:2]1=O>>N=C/[N:1]=C/C=[C:2]=O
broken N1-C2
barrier 8 ± 1 kcal/mol   energy change -12 ± 1 kcal/mol

N=C[N:1]1[CH:2]=[CH:3][C:4]1=O>>N=C[N:1]=[C:4]=O.[CH:2]#[CH:3]
broken N1-C2, C3-C4
barrier 57 ± 1 kcal/mol   energy change 12 ± 1 kcal/mol